Calculated barriers (gas phase, electronic energies; relative to separate molecules; closed-shell steps only; from a machine-learned potential)

reaction, barrier (kcal/mol)
CCC(=O)[SiH](O)SN >> CCC=O.O[Si-]1[NH2+]S1  52.3 ± 0.6
CCC(=O)[SiH](O)SN >> CCC=O.N/[S+]=[Si-]/O  55.0 ± 0.6
CCC(=O)[SiH](O)SN >> CCC1(O)[Si-](O)[S+]1N  60.7 ± 0.6
CCC(=O)[SiH](O)SN >> CC/C(O)=[Si](\O)SN  62.0 ± 0.6
CCC(=O)[SiH](O)SN >> C/C=C(\O)[SiH](O)SN  72.0 ± 0.6
CC([SiH3])Br.O=[N+]([O-])O >> CC(Br)[SiH2]ON(O)O  38.3 ± 0.6
CC([SiH3])Br.O=[N+]([O-])O >> CC(Br)[SiH2]O.O=[NH+][O-]  44.2 ± 0.6
CC([SiH3])Br.O=[N+]([O-])O >> CCBr.O=[N+]([O-])O[SiH3]  47.4 ± 0.6
CC([SiH3])Br.O=[N+]([O-])O >> CC(Br)[SiH2]O[NH+]([O-])O  51.8 ± 0.6
BrCCc1ccco1.P >> P[C@H]1C=C[C@H](CCBr)O1  42.9 ± 0.6
BrCCc1ccco1.P >> PC1C=C(CCBr)OC1  46.6 ± 2.1
BrCCc1ccco1.P >> P[C@H]1C=CO[C@@H]1CCBr  48.6 ± 2.1
BrCCc1ccco1.P >> PC1(CCBr)CC=CO1  52.6 ± 0.6
BrCCc1ccco1.P >> PC1CC=C(CCBr)O1  53.1 ± 0.6
C=C=C(Cl)C(C)(N)OC >> C=C/C(Cl)=C(\C)N.C=O  38.3 ± 0.6
C=C=C(Cl)C(C)(N)OC >> CC#CCl.COC(C)=N  49.4 ± 0.7
C=C=C(Cl)C(C)(N)OC >> C=C=C(Cl)C(C)=N.CO  54.5 ± 0.6
C=C=C(Cl)C(C)(N)OC >> C=C(N)OC.CC#CCl  68.3 ± 0.6
C=C(O)C(Br)CCC >> Br.C=C(O)/C=C\CC  48.9 ± 0.6
C=C(O)C(Br)CCC >> C/C(O)=C/Br.C=CC  60.1 ± 0.6
C=C(O)C(Br)CCC >> CCCC(Br)C(C)=O  60.2 ± 0.6
C=C(O)C(Br)CCC >> C=C=C(Br)CCC.O  82.4 ± 0.6
C=C(O)C(Br)CCC >> C=C=O.CCCCBr  94.7 ± 0.6
C#CC(=O)C(=N)C(=C)P >> C#CC(=O)C(=N)C(C)=P  61.5 ± 0.7
C#CC(=O)C(=N)C(=C)P >> C#CC1OCC(=P)C1=N  71.7 ± 0.6
NCCCBr.NO >> C=CCN.[Br-].[NH3+]O  34.5 ± 0.5
NCCCBr.NO >> NCCC[NH2+]O.[Br-]  51.3 ± 0.5
NCCCBr.NO >> N.NOCCCBr  74.5 ± 0.5
CP(C)/C(F)=N/O >> CP(C)#CN=O.F  41.6 ± 0.5
CP(C)/C(F)=N/O >> CP(C)N(O)[C]F  56.5 ± 0.5
CP(C)/C(F)=N/O >> CP(C)F.[C-]#[N+]O  66.5 ± 0.5
CP(C)/C(F)=N/O >> C/P=C(\F)N(C)O  83.3 ± 0.5